Computed reactant, transition state and product (gas phase, electronic energies; ±0.5 kcal/mol)

C=CSC(=C)OC → C#C.COC(C)=S (loss of acetylene)

15
reactant, positions in Å
C -1.542 0.122 1.493
C -0.596 1.060 1.541
S 1.011 1.010 0.843
C 0.996 -0.506 -0.066
C 1.889 -1.461 0.209
O 0.080 -0.700 -1.053
C -0.308 0.437 -1.816
H -1.399 -0.817 0.980
H -2.490 0.304 1.976
H -0.765 2.000 2.052
H 2.544 -1.360 1.059
H 1.947 -2.338 -0.417
H 0.562 0.949 -2.223
H -0.893 1.131 -1.214
H -0.917 0.048 -2.625

15
transition state, 51.9 kcal/mol above the reactant
C -1.110 -0.224 2.074
C -0.761 0.959 1.849
S 1.013 1.203 0.486
C 0.805 -0.272 -0.268
C 0.783 -1.428 0.544
O 0.296 -0.429 -1.503
C 0.038 0.743 -2.271
H -0.215 -1.074 1.285
H -1.815 -0.830 2.604
H -0.913 2.005 2.000
H 1.554 -1.480 1.300
H 0.533 -2.364 0.056
H 0.945 1.332 -2.389
H -0.724 1.356 -1.794
H -0.309 0.383 -3.233

15
product, +16.6 kcal/mol relative to the reactant
C -2.341 -0.308 2.713
C -1.400 0.362 2.377
S 1.499 1.502 0.148
C 0.997 0.029 -0.351
C 1.171 -1.241 0.422
O 0.356 -0.214 -1.488
C 0.053 0.894 -2.339
H 0.203 -1.540 0.824
H -3.174 -0.890 3.015
H -0.562 0.946 2.072
H 1.867 -1.093 1.238
H 1.522 -2.031 -0.240
H 0.970 1.387 -2.652
H -0.573 1.609 -1.811
H -0.470 0.465 -3.186

Bond lengths, start to saddle to product (Å; atoms in order): C1–H8 1.08, 1.46, 3.40; C2–S3 1.75, 2.25, 3.83; C5–H8 3.44, 1.29, 1.09


C=C1/C(=C/N)[SiH]1CN → C=C=C(C=N)[SiH2]CN

18
reactant, positions in Å
C -0.919 -1.913 -1.545
C -0.631 -1.046 -0.566
C -1.106 0.244 -0.071
C -2.069 1.117 -0.416
N -2.386 2.257 0.283
Si 0.284 -0.427 0.890
C 2.012 0.262 0.681
N 2.976 -0.844 0.747
H -1.720 -1.730 -2.256
H -0.362 -2.833 -1.658
H -2.709 0.930 -1.272
H -1.710 2.564 0.961
H -2.844 2.994 -0.219
H 0.067 -1.014 2.223
H 2.214 0.940 1.513
H 2.059 0.856 -0.238
H 3.924 -0.497 0.689
H 2.845 -1.468 -0.040

18
transition state, 37.0 kcal/mol above the reactant
C -1.393 -1.625 -2.385
C -1.208 -0.856 -1.344
C -1.009 -0.117 -0.274
C -1.902 1.004 -0.062
N -1.819 1.627 1.062
Si 0.267 -0.323 1.192
C 1.899 0.150 0.307
N 2.935 0.555 1.273
H -0.907 -1.409 -3.325
H -2.024 -2.501 -2.318
H -2.612 1.323 -0.819
H -0.981 1.114 1.708
H -2.392 2.435 1.253
H 0.309 -1.817 1.302
H 1.678 1.011 -0.329
H 2.219 -0.660 -0.361
H 3.839 0.616 0.824
H 3.028 -0.136 2.007

18
product, -12.8 kcal/mol relative to the reactant
C -1.748 -2.436 -1.574
C -1.419 -1.339 -0.946
C -1.072 -0.248 -0.302
C -1.780 1.012 -0.558
N -1.405 2.073 0.048
Si 0.320 -0.257 0.960
C 1.711 0.903 0.480
N 2.902 0.547 1.265
H -1.281 -2.699 -2.513
H -2.492 -3.105 -1.165
H -2.610 0.982 -1.268
H -0.217 0.078 2.290
H -1.982 2.866 -0.221
H 0.841 -1.642 0.977
H 1.398 1.912 0.750
H 1.862 0.897 -0.606
H 3.649 1.208 1.103
H 3.251 -0.361 0.990

Bond lengths, start to saddle to product (Å; atoms in order): C2–Si6 1.83, 2.98, 2.80; N5–H12 1.01, 1.18, 3.23; Si6–H12 3.60, 1.97, 1.47